Easiest reactions found, calculated (electronic energies, gas phase; products apart; closed-shell steps only)

product, reaction energy, barrier (kcal/mol)

COCC(=O)CCC(=O)c1ccc(N)cc1
COCC(=O)CCC(=O)C1=CCC(=N)C=C1	30.1 ± 1.1	81.7 ± 1.1  (hydrogen shift)

---

N#CC(=O)CCC(=O)CCl
N#CC1=CCC(O)(CCl)O1	1.4 ± 0.7	42.9 ± 0.7
N#CC1(O)CC/C(=C\Cl)O1	7.2 ± 0.7	50.0 ± 0.7
N#CC(=O)CC/C(O)=C\Cl	12.0 ± 0.7	67.3 ± 0.7  ([1,3] hydrogen shift)
N#C/C(O)=C\CC(=O)CCl	8.4 ± 0.7	71.2 ± 0.7  ([1,3] hydrogen shift)
N#CC(=O)C/C=C(\O)CCl	9.7 ± 0.7	74.5 ± 0.7  ([1,3] hydrogen shift)

---

NCC(=O)CCC(=O)S
NCC(=O)CCC(O)=S	4.3 ± 0.6	32.8 ± 0.6  ([1,3] hydrogen shift)
NCC1(O)CCC(=S)O1	-0.3 ± 0.6	38.5 ± 0.6
NCC1(O)CC=C(S)O1	14.5 ± 0.6	49.5 ± 0.7
NCC1=CCC(O)(S)O1	17.1 ± 0.6	51.1 ± 0.6
N/C=C1/CCC(O)(S)O1	12.6 ± 0.6	52.6 ± 0.6
N/C=C(/O)CCC(=O)S	11.1 ± 0.6	69.6 ± 0.6  ([1,3] hydrogen shift)
NC/C(O)=C/CC(=O)S	8.3 ± 0.6	75.8 ± 0.6  ([1,3] hydrogen shift)
CCC(=O)CN.O=C=S	-5.5 ± 0.6	76.5 ± 0.6

---

NC(=O)C(=O)CCC(=O)CO
NC1(O)OC(CO)=CCC1=O	20.5 ± 0.8	38.9 ± 0.8
N=C(O)C(=O)CCC(=O)CO	13.4 ± 0.8	50.4 ± 0.8  ([1,3] hydrogen shift)
NC(=O)/C(O)=C\CC(=O)CO	7.9 ± 0.8	71.4 ± 0.8  ([1,3] hydrogen shift)
NC(=O)C(=O)C/C=C(\O)CO	13.6 ± 0.8	74.5 ± 0.8  ([1,3] hydrogen shift)
C=O.CCC(=O)C(N)=O.[C-]#[O+]	27.0 ± 0.8	77.0 ± 0.8

---

C=CC(=O)CCC(=O)S(C)=O
C=C([O-])C(=O)CC/C(O)=[S+]/C	35.9 ± 0.8	102.5 ± 2.2

---

CS(=O)C(=O)CCC(=O)S(C)(=O)=O
CS(=O)(=O)C(=O)CC=C=O.CSO	24.3 ± 0.9	36.4 ± 0.9
C=S(=O)(O)C(=O)CCC(=O)S(C)=O	44.5 ± 0.9	64.8 ± 0.9  ([1,3] hydrogen shift)

---

O=CCCC(=O)C=O
O=C1CC=COC1O	-0.9 ± 0.3	37.5 ± 0.3
O=CC1=CCC(O)O1	1.3 ± 0.3	45.3 ± 0.3
O=CC1(O)CC=CO1	4.7 ± 0.3	46.0 ± 0.4
O=CCC[C]O.[C-]#[O+]	54.3 ± 0.3	64.8 ± 0.3  (loss of carbon monoxide)
O=CC(=O)C/C=C/O	10.1 ± 0.3	71.8 ± 0.3  ([1,3] hydrogen shift)
O=CC(=O)C/C=C\O	10.1 ± 0.3	75.9 ± 0.3  ([1,3] hydrogen shift)
O=CC/C=C(\O)C=O	5.2 ± 0.3	78.8 ± 0.3  ([1,3] hydrogen shift)

---

C=CC(=O)CCC(=O)c1cccs1
C=CC1(O)CC=C(c2cccs2)O1	10.0 ± 0.9	45.0 ± 0.9
O=C1CCC2=C3SC=C[C@H]3[C@@H]1CO2	31.3 ± 0.9	56.8 ± 0.9
C=CC1=CCC(=O)[C@H]2SC=C[C@@H]2O1	26.6 ± 0.9	62.1 ± 0.9
C=C=C1CCC(O)(c2cccs2)O1	26.6 ± 0.9	63.3 ± 0.9
O=C1CCC2=C3SC=C[C@H]3[C@H]1CO2	59.6 ± 0.9	72.4 ± 0.9
C=C1C(=O)CCC1(O)c1cccs1	-1.4 ± 0.9	84.2 ± 2.2
C=CC(=O)CCC(=O)C=C=CC=S	47.4 ± 0.9	109.7 ± 0.9